Calculated start, saddle point and product (electronic energies, gas phase; ±0.02 eV)

CN(CCN)OCN → C=NCCN.NCO

Start (Å)
C 1.418 -0.629 -0.368
N 0.315 0.138 0.188
C -0.737 0.400 -0.793
C -1.649 -0.794 -1.029
N -1.043 -1.800 -1.902
O 0.882 1.430 0.492
C 0.476 1.784 1.813
N 1.006 0.972 2.864
H 1.031 -1.589 -0.696
H 1.869 -0.113 -1.224
H 2.173 -0.765 0.402
H -0.310 0.753 -1.742
H -1.337 1.210 -0.384
H -2.596 -0.409 -1.421
H -1.860 -1.260 -0.067
H -0.942 -1.426 -2.837
H -1.651 -2.605 -1.980
H 0.820 2.810 1.926
H -0.613 1.755 1.869
H 0.707 0.016 2.732
H 2.017 0.989 2.848

Saddle point (Å), 2.54 eV above the start
C 1.237 -0.731 -0.419
N 0.053 -0.533 0.230
C -1.054 -0.155 -0.615
C -1.886 -1.405 -0.909
N -1.178 -2.320 -1.796
O 0.862 1.428 0.535
C 0.938 2.456 1.473
N 1.501 2.098 2.753
H 1.211 -0.812 -1.505
H 1.644 0.394 -0.146
H 1.911 -1.414 0.090
H -0.721 0.305 -1.552
H -1.677 0.556 -0.076
H -2.852 -1.069 -1.303
H -2.076 -1.917 0.033
H -1.208 -1.984 -2.749
H -1.618 -3.230 -1.792
H 1.522 3.277 1.049
H -0.079 2.829 1.633
H 0.990 1.308 3.128
H 2.456 1.789 2.629

Product (Å), -1.03 eV from the start
C 1.795 -0.543 -1.173
N 0.792 0.146 -0.823
C -0.323 0.231 -1.750
C -1.448 -0.681 -1.278
N -1.088 -2.075 -1.519
O -0.456 1.400 1.427
C 0.400 1.812 2.472
N 0.817 0.780 3.386
H 1.861 -1.034 -2.144
H 0.088 0.965 0.750
H 2.624 -0.660 -0.485
H -0.023 -0.051 -2.767
H -0.673 1.262 -1.760
H -2.376 -0.375 -1.769
H -1.581 -0.534 -0.207
H -1.242 -2.314 -2.490
H -1.668 -2.695 -0.969
H 1.298 2.279 2.064
H -0.151 2.560 3.038
H 0.004 0.339 3.797
H 1.325 0.056 2.893

Changing bonds at start, saddle and product (Å; atoms numbered as listed): C1-H10 1.10, 1.23, 2.98; N2-O6 1.44, 2.14, 2.86; O6-H10 2.51, 1.46, 0.97